Calculated reactions (gas phase, no zero-point energy; reactants and products apart; closed-shell steps only; from a machine-learned potential)

OC1=C[C@@H:4]([Cl:5])[C@@:2](F)([NH2:1])[O:3]1>>OC(/C=[CH:4]\[C:2](F)=[NH:1])=[O:3].[ClH:5]
broken N1-H6, C2-O3, C4-Cl5; formed Cl5-H6
barrier 0.85 ± 0.03 eV, reaction energy +0.21 ± 0.03 eV

OC1=[CH:4][C@@H](Cl)[C@@:2](F)([NH2:1])[O:3]1>>OC(=[O:3])[CH2:4]C(Cl)[C:2](F)=[NH:1]
broken N1-H5, C2-O3; formed C4-H5
barrier 1.47 ± 0.03 eV, reaction energy -0.64 ± 0.03 eV

OC1=C[C@@H](Cl)[C@:2]([NH2:1])([F:3])O1>>OC1=CC(Cl)[C:2](=[NH:1])O1.[FH:3]
broken N1-H4, C2-F3; formed F3-H4
barrier 2.06 ± 0.03 eV, reaction energy +0.64 ± 0.03 eV

N[C@@:1]1([F:2])OC(O)=C[C@H:3]1Cl>>N[c:1]1oc(O)c[c:3]1Cl.[FH:2]
broken C1-F2, C3-H4; formed F2-H4
barrier 2.06 ± 0.03 eV, reaction energy +0.64 ± 0.03 eV

N[C@]1(F)[C@H](Cl)C=[C:2]([OH:3])[O:1]1>>N[C@](F)([C@H](Cl)C=[C:2]=[O:3])[OH:1]
broken O1-C2, O3-H4; formed O1-H4
barrier 2.34 ± 0.03 eV, reaction energy +0.24 ± 0.03 eV

* * *

C[C@@H]1C[C@@H:1]2[CH2:2][C@@:3]1(F)[C@H:4]2C>>CC(C/[CH:1]=[CH:4]/C)[C:3](F)=[CH2:2]
broken C1-C2, C3-C4
barrier 2.63 ± 0.09 eV, reaction energy +0.29 ± 0.03 eV

* * *

CC/[C:1](Cl)=[N:2]\Br.C[PH:3]C1=[C:4](C)S1>>CC[C@@:1](Cl)([NH:2]Br)[C@:4]1(C)S/C1=[P:3]/C
broken P3-H5; formed C1-C4, N2-H5
barrier 1.09 ± 0.04 eV, reaction energy -1.43 ± 0.04 eV

CC/[C:1](Cl)=[N:2]\Br.C[PH:3]C1=[C:4](C)S1>>CC[C@H:1](Cl)[N:2](Br)[C@:4]1(C)S/C1=[P:3]\C
broken P3-H5; formed C1-H5, N2-C4
barrier 1.19 ± 0.04 eV, reaction energy -1.47 ± 0.04 eV

CC/[C:1](Cl)=[N:2]\Br.C[PH:3]C1=[C:4](C)S1>>CC[C@@H:1](Cl)[N:2](Br)[C@:4]1(C)S/C1=[P:3]\C
broken P3-H5; formed C1-H5, N2-C4
barrier 1.20 ± 0.04 eV, reaction energy -1.44 ± 0.04 eV